[1,2] hydrogen shift, calculated (gas phase, no zero-point energy; closed-shell steps only)

reaction energy in kJ/mol
O=C(Cl)C1=C(F)N=CC1=O | O=C(Cl)C1=C(F)N[C]C1=O | +165 ± 3
CC1N=CC1=O | CC1[NH+]=C=C1[O-] | +150 ± 2
CCP(N)C(=N)/C=N\O | CCP(N)C(=N)[C]NO | +142 ± 3
C=C1CCCC(C)/C1=N/C | C=[NH+][C-]1C(=C)CCCC1C | +104 ± 3
CC1=C(S)COC=N1 | CC1=[N+]=COCC1[S-] | +161 ± 9
O=C1SCCN(O)C1=O | O=C1SCC[NH+]([O-])C1=O | +146 ± 3